Computed reactions, easiest found (gas phase, electronic energies; products apart; closed-shell steps only; machine-learned potential)

Reactant: COC(=O)C1C=CNC=C1
Product: COC=O.c1ccncc1
Barrier: 283 ± 3 kJ/mol
Reaction energy: -11 ± 3 kJ/mol

Reactant: COC(=O)C1C=CNC=C1
Product: CO/C([O-])=C1\C=C[NH+]=CC1
Barrier: 296 ± 9 kJ/mol
Reaction energy: 69 ± 3 kJ/mol

Reactant: COC(=O)C1C=CNC=C1
Product: COC(=O)[C@H]1[C@H]2C=NC[C@H]21
Barrier: 302 ± 3 kJ/mol
Reaction energy: 50 ± 3 kJ/mol

Reactant: COC(=O)C1C=CNC=C1
Product: COC(O)=C1C=CNC=C1
Barrier: 306 ± 3 kJ/mol
Reaction energy: 75 ± 3 kJ/mol


Reactant: C1=CC(C2CO2)C=CN1
Product: OCC=C1C=CNC=C1
Barrier: 244 ± 3 kJ/mol
Reaction energy: -94 ± 3 kJ/mol

Reactant: C1=CC(C2CO2)C=CN1
Product: O=CCC1C=CNC=C1
Barrier: 252 ± 9 kJ/mol
Reaction energy: -92 ± 3 kJ/mol

Reactant: C1=CC(C2CO2)C=CN1
Product: [CH2-]/[O+]=C\C1C=CNC=C1
Barrier: 254 ± 9 kJ/mol
Reaction energy: 189 ± 3 kJ/mol

Reactant: C1=CC(C2CO2)C=CN1
Product: C1=NC[C@H]2[C@@H]1[C@H]2[C@@H]1CO1
Barrier: 304 ± 3 kJ/mol
Reaction energy: 51 ± 3 kJ/mol

Reactant: C1=CC(C2CO2)C=CN1
Product: C1=NC[C@H]2[C@@H]1[C@H]2[C@H]1CO1
Barrier: 305 ± 3 kJ/mol
Reaction energy: 51 ± 3 kJ/mol

Reactant: C1=CC(C2CO2)C=CN1
Product: C1=[NH+][CH-]C=C(C2CO2)C1
Barrier: 344 ± 9 kJ/mol
Reaction energy: 100 ± 3 kJ/mol


Reactant: C[Si](C)(C)C1C=CNC=C1
Product: C[Si](C)(C)[C-]1C=C[NH2+]C=C1
Barrier: 232 ± 3 kJ/mol
Reaction energy: 179 ± 3 kJ/mol

Reactant: C[Si](C)(C)C1C=CNC=C1
Product: C[Si](C)(C)[C@H]1[C@H]2C=NC[C@H]21
Barrier: 307 ± 3 kJ/mol
Reaction energy: 47 ± 3 kJ/mol

Reactant: C[Si](C)(C)C1C=CNC=C1
Product: C=CC(C=C=N)[Si](C)(C)C
Barrier: 420 ± 9 kJ/mol
Reaction energy: 109 ± 3 kJ/mol


Reactant: CCC1C=CNC=C1
Product: CC[C-]1C=C[NH2+]C=C1
Barrier: 249 ± 2 kJ/mol
Reaction energy: 200 ± 2 kJ/mol

Reactant: CCC1C=CNC=C1
Product: CC[C@H]1[C@H]2C=NC[C@H]21
Barrier: 301 ± 2 kJ/mol
Reaction energy: 45 ± 2 kJ/mol

Reactant: CCC1C=CNC=C1
Product: CC.c1ccncc1
Barrier: 324 ± 2 kJ/mol
Reaction energy: -32 ± 2 kJ/mol

Reactant: CCC1C=CNC=C1
Product: CCC1=C[C@H]2N[C@H]2C1
Barrier: 339 ± 2 kJ/mol
Reaction energy: 66 ± 2 kJ/mol


Reactant: CS(=O)C1C=CNC=C1
Product: C1=CCNC=C1.C=S=O
Barrier: 175 ± 3 kJ/mol
Reaction energy: 104 ± 3 kJ/mol

Reactant: CS(=O)C1C=CNC=C1
Product: [CH2-][S+](O)C1C=CNC=C1
Barrier: 211 ± 3 kJ/mol
Reaction energy: 119 ± 3 kJ/mol

Reactant: CS(=O)C1C=CNC=C1
Product: CS(=O)C1C2C=NCC21
Barrier: 309 ± 3 kJ/mol
Reaction energy: 61 ± 3 kJ/mol